Computed reactions, easiest found (gas phase, no zero-point energy; reactants and products apart; closed-shell steps only; machine-learned potential)

reaction, barrier, reaction energy (kJ/mol)
CC(S)C(=O)O.C[C@@]12CC[C@@H]1P2>>CC(S)C=O.C[C@@]12CC[C@@H]1P2O  266 ± 4  +20 ± 4
CC(S)C(=O)O.C[C@@]12CC[C@@H]1P2>>C[C@@H](S)[C@H](O)OP1[C@H]2CC[C@]21C  270 ± 4  -41 ± 4
CC(O)(CC(O)O)OCO>>CC(=O)CC(O)O.OCO  178 ± 2  +33 ± 2
CC(O)(CC(O)O)OCO>>CC(O)(CC=O)OCO.O  195 ± 2  +49 ± 2
CC(O)(CC(O)O)OCO>>C=O.CC(O)(O)CC(O)O  224 ± 2  +56 ± 2
CC(O)(CC(O)O)OCO>>CC(O)(/C=C\O)OCO.O  313 ± 2  +97 ± 2
CC(O)(CC(O)O)OCO>>CC(=O)OCO.CC(O)O  322 ± 2  -12 ± 2
CC(O)(CC(O)O)OCO>>CC(C)(O)OCO.O=CO  362 ± 2  +7 ± 2
C=C(CC)C(C)C>>CCC1CC1(C)C  310 ± 2  +22 ± 1
C=C(CC)C(C)C>>CC[C@@]1(C)C[C@@H]1C  338 ± 8  +24 ± 1
C=C(CC)C(C)C>>CC(C)C1(C)CC1  350 ± 8  +21 ± 1
C=C(CC)C(C)C>>C=CC.C=CCC  478 ± 1  +108 ± 1
C#CC(N)F>>C#CC=N.F  185 ± 2  +52 ± 1
C#CC(N)F>>NC=C=CF  224 ± 1  +14 ± 1
C#CC(N)F>>FC1[C-]=C[NH2+]1  262 ± 2  +250 ± 2
C#CC(N)F>>C#C.N=CF  362 ± 2  +76 ± 2
C=C1OC(F)O1.C[C@@H]1C[C@H]1N=S>>C[C@@H]1C/C1=N/SC[C@H]1O[C@@H](F)O1  130 ± 9  -113 ± 9
CCC1C=C1O.CC[Si](C)(N)S>>CCC1=CC1CC.C[Si](N)(O)S  351 ± 4  -166 ± 4
CN1PN(N)CC1(C)C>>CN1[P-]N([NH3+])CC1(C)C  215 ± 3  +212 ± 3
CN1PN(N)CC1(C)C>>CN(/P=N\N)C(C)(C)C  275 ± 9  -4 ± 3
CN1PN(N)CC1(C)C>>CN(P)C(C)(C)CN=N  279 ± 9  +103 ± 3
CN1PN(N)CC1(C)C>>CN1PN=CC1(C)C.N  281 ± 3  -59 ± 3
CN1PN(N)CC1(C)C>>C.CC(C)(CN=N)N=P  365 ± 3  +136 ± 3
N#CC(CO)OC#CC(=O)F>>O=C=C(N=C=CCO)C(=O)F  112 ± 3  -77 ± 3
N#CC(CO)OC#CC(=O)F>>C=O.N=C=COC#CC(=O)F  239 ± 3  +203 ± 3
N#CC(CO)OC#CC(=O)F>>C=C(C#N)OC#CC(=O)F.O  272 ± 3  +42 ± 3
CN1[C@@H]2NN[C@@H]21.OC1=C(Br)CO1>>CN1[C@@H]2NN[C@@H]21.O=C=C(Br)CO  96 ± 4  -58 ± 4
COC(=C=S)C1(C)CN1>>COC1=C(C)CNC1=S  166 ± 3  -229 ± 3
COC(=C=S)C1(C)CN1>>C=O.CC1(C#CS)CN1  215 ± 3  +80 ± 3
COC(=C=S)C1(C)CN1>>CC(=S)C(=O)C1(C)CN1  231 ± 9  -138 ± 3
COC(=C=S)C1(C)CN1>>CC1=NC1.COC#CS  232 ± 3  +192 ± 3
CC(S)CCCO>>CC1CCCS1.O  275 ± 2  -31 ± 2
CC(S)CCCO>>C=CCCCO.S  286 ± 2  +92 ± 2
CC(S)CCCO>>C=CCC(C)S.O  302 ± 2  +47 ± 2
CC(S)CCCO>>CC=S.CCCO  329 ± 2  +93 ± 2
CC(S)CCCO>>C.OCCCC=S  382 ± 9  +85 ± 2
CC(S)CCCO>>OCCCCCS  385 ± 2  +8 ± 2
CC(S)CCCO>>C=O.CCC(C)S  394 ± 2  +77 ± 2
O=C1CCC1O>>C=C=O.C=CO  204 ± 1  +88 ± 1
O=C1CCC1O>>C=C.O=C=CO  204 ± 1  +173 ± 1
O=C1CCC1O>>CCC=O.[C-]#[O+]  302 ± 1  -41 ± 1
O=C1CCC1O>>O.O=C1C=CC1  319 ± 1  +60 ± 1
O=C1CCC1O>>OC1=CCC1O  338 ± 1  +56 ± 1
O=C1CCC1O>>CCC(=O)C=O  341 ± 1  -45 ± 1
O=C1CCC1O>>O[C]C1(O)CC1  379 ± 1  +221 ± 1